Isomers, calculated energies in kcal/mol (electronic energies, gas phase; best shapes found)

isomer,energy
CCC1=NCCCP1C,0.0
C=CC/N=C(/CC)PC,26.5 ± 0.6
C=CCN/C(=C/C)PC,29.6 ± 0.6

---

isomer,energy
CSc1cc(CN)c(C)o1,0.0
CSC1=CNCC1C(C)=O,0.6 ± 0.7
CC(=O)/C(CN)=C(\C)C=S,12.6 ± 0.7
CSC=C=C(CN)C(C)=O,22.8 ± 0.7
CSC#C/C(CN)=C(/C)O,31.3 ± 0.7

---

isomer,energy
COC=C=C(CO)C(=N)OC,0.0
COC#C/C(CO)=C(\N)OC,16.0 ± 0.8
CO[C]/C=C(\CO)C(=N)OC,28.9 ± 0.8

---

isomer,energy
C=C/C(C)=C/C,0.0
C=C(C)/C=C\C,2.7 ± 0.2
C[C@@H]1[C@H]2C[C@@]12C,26.4 ± 0.2